Calculated relative energies of isomers, kJ/mol (electronic energies, gas phase; best shapes found)

isomer,energy
C=NSCC(O)(CC)CC,0
C=NOC(CC)(CC)CS,111 ± 3
CCC1(CC)CSN(C)O1,121 ± 3

---

isomer,energy
COC[C@@H]1[C@H](O)CC[C@H]1F,0
COCC(F)CCCC=O,43 ± 3
COC[C@@H](F)[C@@H]1CC[C@H]1O,90 ± 3

---

isomer,energy
C=C[SiH2]SC(=O)F,0
F[C@@]12C[C@@H](O1)[SiH2]S2,104 ± 2
F[C@@H]1O[C@H]2C[Si@H]2S1,147 ± 2
FC(=S)OC1C[SiH2]1,220 ± 2

---

isomer,energy
CC(=N)C(C)=C(C)C,0
C=C(C(C)=N)C(C)C,3 ± 2
C=C/N=C(\C)C(C)C,23 ± 2
CC1=NC1(C)C(C)C,80 ± 2
CC(C)C1(C)CC1=N,90 ± 2
CC#[N+][C-](C)C(C)C,137 ± 2

---

isomer,energy
C/C(Cl)=C/C=O,0
C/C(Cl)=C\C=O,3 ± 2
C=C(Cl)/C=C/O,37 ± 2
CC(Cl)=C=CO,105 ± 2
C#CC(C)(O)Cl,108 ± 2

---

isomer,energy
C#CC(=C)OC(=O)N=O,0
O=NC(=O)O[C]C1=CC1,299 ± 9
O=NC1(O)O[C]C12C=C2,305 ± 9